Easiest reactions found, calculated (gas phase, electronic energies; reactants and products apart; closed-shell steps only; from a machine-learned potential)

F.OCCc1ccc[nH]1
  OCCC1(F)CC=CN1   barrier 1.18 ± 0.03 eV, energy change 0.22 ± 0.03 eV
  OCCC1(F)C=CCN1   barrier 1.80 ± 0.03 eV, energy change 0.43 ± 0.03 eV
  OCCC1=CCC(F)N1   barrier 1.82 ± 0.03 eV, energy change 0.15 ± 0.03 eV
  OCCC1=CC(F)CN1   barrier 1.93 ± 0.03 eV, energy change 0.39 ± 0.03 eV

CCC(C)CC#COC
  C/C=C/C.C=C=COC   barrier 2.51 ± 0.02 eV, energy change 0.70 ± 0.02 eV
  C=C=COC.C=CCC   barrier 2.53 ± 0.02 eV, energy change 0.81 ± 0.02 eV
  CCC(C)/C=C\[C]OC   barrier 3.00 ± 0.02 eV, energy change 0.71 ± 0.02 eV

CSC(=O)CCC#N
  CS.N#CCC=C=O   barrier 2.96 ± 0.02 eV, energy change 1.69 ± 0.02 eV
  CS[C@]1(O)C[C@@H]1C#N   barrier 3.04 ± 0.09 eV, energy change 1.23 ± 0.02 eV
  CS/C(O)=C/CC#N   barrier 3.12 ± 0.02 eV, energy change 0.85 ± 0.02 eV
  CSC(=O)CC=C=N   barrier 4.05 ± 0.02 eV, energy change 1.18 ± 0.02 eV
  CSC(=O)C1CC1=N   barrier 4.30 ± 0.02 eV, energy change 1.63 ± 0.02 eV
  C=S.N#CCCC=O   barrier 5.31 ± 0.02 eV, energy change 1.73 ± 0.02 eV